Calculated reactions, lowest barriers found (gas phase, no zero-point energy; reactants and products apart; machine-learned potential)

C#[N+][O-].CC(Cl)c1ccc(Cl)cc1

| product | reaction energy (kcal/mol) | barrier (kcal/mol) |
|---|---|---|
| C[C@@H](Cl)C1=C[C@H]2ON=C[C@@]2(Cl)C=C1 | -12 ± 1 | 25 ± 1 |
| C[C@@H](Cl)[C@]12C=C[C@](Cl)(C=C1)C=[N+]2[O-] | +12 ± 1 | 41 ± 1 |
| CC(Cl)c1ccc(Cl)cc1.[C-]#[N+]O | +15 ± 1 | 63 ± 1 |
| CC(Cl)c1ccc(O/N=C\Cl)cc1 | -25 ± 1 | 65 ± 1 |

CN1OCCC1(C)S

| product | reaction energy (kcal/mol) | barrier (kcal/mol) |
|---|---|---|
| C[NH+]1OCCC1(C)[S-] | +15 ± 1 | 46 ± 1 |
| C=NC(C)(S)CCO | -24 ± 1 | 57 ± 1 |
| C/N=C(\C)CCOS | -8 ± 1 | 64 ± 2 |
| CCON(C)C(C)=S | -1 ± 1 | 70 ± 1 |

NC(=O)CCCl.S

| product | reaction energy (kcal/mol) | barrier (kcal/mol) |
|---|---|---|
| NC(O)(S)CCCl | +8 ± 1 | 33 ± 1 |